Computed activation energies (gas phase, electronic energies; relative to separate molecules; closed-shell steps only; machine-learned potential)

C1CC[N:3]([F:2])C1.C=C(C#CBr)[PH2:1] → C1CC[NH:3]C1.C=C(C#CBr)[PH:1][F:2] (exchange): broken P1–H4, F2–N3; formed P1–F2, H4–N3; activation energy 186 ± 9 kJ/mol

CC[CH:1]([Cl:2])[NH:3]CF → CC/[CH:1]=[N:3]/CF.[ClH:2] (loss of hydrogen chloride): broken C1–Cl2, N3–H4; formed Cl2–H4; activation energy 136 ± 2 kJ/mol

CCC(Cl)[NH:1][CH2:2][F:3] → CCC(Cl)[N:1]=[CH2:2].[FH:3] (loss of hydrogen fluoride): broken N1–H4, C2–F3; formed F3–H4; activation energy 200 ± 2 kJ/mol

CC[CH:1](Cl)[NH:2]CF → CC/[C:1](Cl)=[N:2]/CF.[H:3][H:4] (loss of hydrogen): broken C1–H3, N2–H4; formed H3–H4; activation energy 432 ± 2 kJ/mol

C/[N:1]=C/N=[CH:2]\N.N=c1occn1[OH:3] → C[NH:1]/C=N\[CH:2](N)[O:3]n1ccoc1=N (addition): broken O3–H4; formed N1–H4, C2–O3; activation energy 37 ± 4 kJ/mol

C/[N:1]=C/N=[CH:2]\N.N=c1o[cH:3]cn1O → C[NH:1]/C=N\[CH:2](N)[c:3]1cn(O)c(=N)o1 (addition): broken C3–H4; formed N1–H4, C2–C3; activation energy 187 ± 4 kJ/mol

C/[N:1]=C/N=[CH:2]\N.On1cco[c:4]1=[NH:3] → C[N:1]1C=N[C@@H:2](N)[C@:4]2(OC=CN2O)[NH:3]1 ([4+2] cycloaddition): formed N1–N3, C2–C4; activation energy 254 ± 4 kJ/mol

CC[C@@H](N)[C@@H](C)[NH:1][OH:2] → CC[C@@H](N)[C@@H](C)[NH2+:1][O-:2] ([1,2] hydrogen shift): broken O2–H3; formed N1–H3; activation energy 194 ± 2 kJ/mol

CC[C@@H](N)[C@@H:1](C)[NH:2][OH:3] → CCC(N)[C:1](C)=[NH:2].[OH2:3] (loss of water): broken C1–H4, N2–O3; formed O3–H4; activation energy 260 ± 2 kJ/mol

CC[C@@H:1]([NH2:2])[C@@H:3](C)[NH:4][OH:5] → CC[CH:1]=[NH:2].C[CH:3]=[NH:4].[OH2:5] (fragmentation): broken C1–C3, N2–H6, N4–O5, N4–H7; formed N4–H6, O5–H7; activation energy 285 ± 2 kJ/mol

CC[C@@H:1](N)[C@@H](C)[NH:2][OH:3] → CC[C:1](=[NH2+])C(C)[NH2:2].[OH-:3] (loss of hydroxide): broken C1–H4, N2–O3; formed N2–H4; activation energy 288 ± 2 kJ/mol

CC[C@@H](N)[C@@H:1]([CH3:2])[NH:3]O → CCC(N)[CH:1]=[CH2:2].O[NH2:3] (fragmentation): broken C1–N3, C2–H4; formed N3–H4; activation energy 314 ± 2 kJ/mol